Calculated relative energies of isomers, eV (gas phase, no zero-point energy; best shapes found; machine-learned potential, ±0.02 eV)

| isomer | energy |
|---|---|
| C1=C2CCC2=NN1 | 0.00 |
| C=C1CN=NC1=C | 0.00 |
| C1=NN=C2CCC12 | 0.50 |
| C1CC2=C1CN=N2 | 1.06 |

---

| isomer | energy |
|---|---|
| OCC1=NN(F)CC1 | 0.00 |
| OCC1(/N=N/F)CC1 | 0.37 |
| C=C/C(CO)=N\NF | 0.69 |
| FN1NC2(CC2)CO1 | 1.82 |

---

| isomer | energy |
|---|---|
| CC1=CBOC(C)(O)C1 | 0.00 |
| C=C(C)CBOC(C)=O | 0.33 |
| C=C1CBOC(C)OC1 | 0.81 |

---

| isomer | energy |
|---|---|
| FC1=CCC(F)(F)C1 | 0.00 |
| C=CC(CF)=C(F)F | 1.09 |
| FCC1=CCC1(F)F | 1.17 |

---

| isomer | energy |
|---|---|
| CCCCc1cccs1 | 0.00 |
| C1=CC2(CCCC2)SC1 | 0.26 |
| C1=C[C@@H]2CCC[C@@H]2SC1 | 0.28 |
| SC/C=C\C1=CCCC1 | 0.95 |

---

| isomer | energy |
|---|---|
| CC(=O)NCBN | 0.00 |
| CC(=O)NBCN | 0.43 |
| CC1(O)NBCN1 | 0.49 |
| C/C(O)=N\CBN | 0.54 |
| C=C(O)NCBN | 1.05 |